Substitution at oxygen, calculated (electronic energies, gas phase; relative to the pair in contact; products in contact; closed-shell steps only; from a machine-learned potential)

(barrier, reaction energy; kcal/mol)
CC(=O)NCO.O=[N+]=O | C=[NH+]C(C)=O.O=[N+]([O-])O | 20 ± 1 | 6 ± 1
CC(=O)NCCl.O=[N+]=O | CC(=O)[NH+]([O-])CCl.N#[O+] | 33 ± 1 | 13 ± 1
CC(=O)NCF.[C-]#N | C[C]NCF.[N-]=C=O | 81 ± 1 | 35 ± 1
CC(=O)NCF.O=[N+]=O | CC(=O)[NH+]([O-])CF.N#[O+] | 55 ± 2 | 10 ± 1